Easiest reactions found, calculated (gas phase, no zero-point energy; products apart, ions in contact; closed-shell steps only)

CCCC(=O)NCS(C)(=O)=O
1. C=S(=O)(O)CNC(=O)CCC; Ea = 64.5 ± 0.8 kcal/mol   reaction energy 45.1 ± 0.8 kcal/mol  ([1,3] hydrogen shift)
2. C=S1(=O)CNC(O)(CCC)O1; Ea = 65.0 ± 0.8 kcal/mol   reaction energy 57.2 ± 0.8 kcal/mol
3. CC/C=C(\O)NCS(C)(=O)=O; Ea = 70.5 ± 0.8 kcal/mol   reaction energy 26.2 ± 0.8 kcal/mol
4. CC/C=C(/O)NCS(C)(=O)=O; Ea = 70.6 ± 0.8 kcal/mol   reaction energy 25.6 ± 0.8 kcal/mol  ([1,3] hydrogen shift)
5. CCC.CS(=O)(=O)CN=C=O; Ea = 90.3 ± 0.8 kcal/mol   reaction energy 22.4 ± 0.8 kcal/mol


O=C(CS)NCC(F)F
1. OC1(NCC(F)F)CS1; Ea = 33.0 ± 0.6 kcal/mol   reaction energy 27.2 ± 0.6 kcal/mol
2. O/C(CS)=N/CC(F)F; Ea = 50.6 ± 0.6 kcal/mol   reaction energy 15.6 ± 0.6 kcal/mol  ([1,3] hydrogen shift)
3. F.O=C(CS)N/C=C\F; Ea = 71.1 ± 0.6 kcal/mol   reaction energy 21.1 ± 0.6 kcal/mol  (loss of hydrogen fluoride)
4. C=C(F)F.N=C(O)CS; Ea = 81.6 ± 0.6 kcal/mol   reaction energy 36.5 ± 0.6 kcal/mol
5. CS.O=C=NCC(F)F; Ea = 88.0 ± 0.6 kcal/mol   reaction energy 20.8 ± 0.6 kcal/mol  (loss of methanethiol)


CNC(C)=O
1. C/N=C(\C)O; Ea = 45.0 ± 0.3 kcal/mol   reaction energy 13.2 ± 0.3 kcal/mol  ([1,3] hydrogen shift)
2. C=C(O)NC; Ea = 66.6 ± 0.3 kcal/mol   reaction energy 24.2 ± 0.3 kcal/mol  ([1,3] hydrogen shift)
3. COC(C)=N; Ea = 73.8 ± 0.4 kcal/mol   reaction energy 16.1 ± 0.3 kcal/mol  ([1,3] shift of a group)
4. C.CN=C=O; Ea = 86.0 ± 0.3 kcal/mol   reaction energy 15.7 ± 0.4 kcal/mol  (loss of methane)


N#CCNC(=O)CCl
1. N#CCN/C(O)=C\Cl; Ea = 65.9 ± 0.6 kcal/mol   reaction energy 24.2 ± 0.6 kcal/mol  ([1,3] hydrogen shift)
2. N#CCOC(=N)CCl; Ea = 72.9 ± 0.6 kcal/mol   reaction energy 17.7 ± 0.6 kcal/mol  ([1,3] shift of a group)
3. C=NC(=O)CCl.[C-]#[NH+]; Ea = 73.0 ± 0.6 kcal/mol   reaction energy 52.4 ± 0.6 kcal/mol
4. O=C(CCl)NC1C=N1; Ea = 78.5 ± 0.6 kcal/mol   reaction energy 36.8 ± 0.6 kcal/mol
5. N=C1CN/C(=C\Cl)O1; Ea = 82.5 ± 0.6 kcal/mol   reaction energy 20.0 ± 0.6 kcal/mol
6. N=C1CN1C(=O)CCl; Ea = 88.4 ± 0.6 kcal/mol   reaction energy 42.2 ± 0.6 kcal/mol
7. CCl.N#CCN=C=O; Ea = 89.5 ± 0.6 kcal/mol   reaction energy 20.2 ± 0.6 kcal/mol  (loss of chloromethane)


O=C(CO)NCCF
1. OC1(NCCF)CO1; Ea = 49.6 ± 0.6 kcal/mol   reaction energy 35.6 ± 0.6 kcal/mol
2. C=CNC(=O)CO.F; Ea = 65.4 ± 0.6 kcal/mol   reaction energy 10.5 ± 0.6 kcal/mol  (loss of hydrogen fluoride)
3. O/C=C(/O)NCCF; Ea = 69.8 ± 0.6 kcal/mol   reaction energy 29.0 ± 0.6 kcal/mol  ([1,3] hydrogen shift)
4. N=C(CO)OCCF; Ea = 75.2 ± 0.6 kcal/mol   reaction energy 18.9 ± 0.6 kcal/mol  ([1,3] shift of a group)
5. OC[C@@]1(O)NC[C@@H]1F; Ea = 90.2 ± 0.6 kcal/mol   reaction energy 27.4 ± 0.6 kcal/mol
6. CO.O=C=NCCF; Ea = 90.5 ± 0.6 kcal/mol   reaction energy 22.7 ± 0.6 kcal/mol  (loss of methanol)
7. C=CF.NC(=O)CO; Ea = 93.4 ± 0.6 kcal/mol   reaction energy 20.4 ± 0.6 kcal/mol


COCCC(=O)NCS(C)=O
1. C=NC(=O)CCOC.CSO; Ea = 30.6 ± 0.8 kcal/mol   reaction energy 29.7 ± 0.8 kcal/mol
2. COCCC(=O)N[CH-][S+](C)O; Ea = 51.5 ± 0.8 kcal/mol   reaction energy 29.3 ± 0.8 kcal/mol  ([1,3] hydrogen shift)
3. [CH2-][S+]1CNC(O)(CCOC)O1; Ea = 53.2 ± 0.8 kcal/mol   reaction energy 34.2 ± 0.8 kcal/mol
4. [CH2-][S+](O)CNC(=O)CCOC; Ea = 55.1 ± 0.8 kcal/mol   reaction energy 27.8 ± 0.8 kcal/mol  ([1,3] hydrogen shift)
5. COC/C=C(\O)NCS(C)=O; Ea = 56.9 ± 0.8 kcal/mol   reaction energy 24.1 ± 0.8 kcal/mol
6. COCCC(=O)N(C)CSO; Ea = 90.6 ± 2.1 kcal/mol   reaction energy 3.1 ± 0.8 kcal/mol
7. CCOC.CS(=O)CN=C=O; Ea = 90.9 ± 0.8 kcal/mol   reaction energy 20.1 ± 0.8 kcal/mol


CS(=O)(=O)CNC(=O)CC=[N+]=[N-]
1. C=NC(=O)CC=[N+]=[N-].CS(=O)O; Ea = 47.6 ± 0.9 kcal/mol   reaction energy 38.4 ± 0.8 kcal/mol
2. CS(=O)(=O)CNC(=O)/C=C/N=N; Ea = 56.1 ± 0.8 kcal/mol   reaction energy 8.6 ± 0.8 kcal/mol  ([1,4] hydrogen shift)
3. CS(=O)(=O)CN1NN=CCC1=O; Ea = 57.7 ± 0.8 kcal/mol   reaction energy 6.9 ± 0.8 kcal/mol
4. C=S1(=O)CNC(O)(CC=[N+]=[N-])O1; Ea = 66.2 ± 0.8 kcal/mol   reaction energy 55.3 ± 0.8 kcal/mol
5. CS(=O)[O-].O=C1CC=[N+]=NCN1; Ea = 81.2 ± 2.2 kcal/mol   reaction energy 59.6 ± 2.2 kcal/mol


N#CCCNC(=O)CC(F)(F)F
1. C=CC#N.N=C(O)CC(F)(F)F; Ea = 57.1 ± 0.9 kcal/mol   reaction energy 33.0 ± 0.8 kcal/mol
2. N#CCCN/C(O)=C/C(F)(F)F; Ea = 64.3 ± 0.8 kcal/mol   reaction energy 22.2 ± 0.8 kcal/mol  ([1,3] hydrogen shift)
3. C=C=N.C=NC(=O)CC(F)(F)F; Ea = 68.2 ± 0.9 kcal/mol   reaction energy 61.5 ± 0.8 kcal/mol
4. N=C1CCN1C(=O)CC(F)(F)F; Ea = 72.5 ± 0.8 kcal/mol   reaction energy 17.5 ± 0.8 kcal/mol
5. F.N#CCCNC(=O)C=C(F)F; Ea = 73.2 ± 0.8 kcal/mol   reaction energy 29.4 ± 0.8 kcal/mol  (loss of hydrogen fluoride)